Calculated reactions, lowest barriers found (gas phase, no zero-point energy; products apart; closed-shell steps only)

Reactant: C=C(CN)C(=O)C(C)CCl
Product: C=C(C)C(=O)C(=C)CN.Cl
Barrier: 59.2 ± 0.7 kcal/mol
Reaction energy: 16.9 ± 0.7 kcal/mol

Reactant: C=C(CN)C(=O)C(C)CCl
Product: C=C(CN)/C(O)=C(\C)CCl
Barrier: 70.8 ± 0.7 kcal/mol
Reaction energy: 6.0 ± 0.7 kcal/mol

Reactant: C=C(CN)C(=O)C(C)CCl
Product: C[C@@H](CCl)C(=O)[C@]1(C)CN1
Barrier: 76.3 ± 0.7 kcal/mol
Reaction energy: 6.3 ± 0.7 kcal/mol

Reactant: C=C(CN)C(=O)C(C)CCl
Product: C/C=C/Cl.C=C(C=O)CN
Barrier: 87.6 ± 0.7 kcal/mol
Reaction energy: 27.7 ± 0.7 kcal/mol

Reactant: C=C(CN)C(=O)C(C)CCl
Product: C=C(C=O)CN.C=CCCl
Barrier: 87.6 ± 0.7 kcal/mol
Reaction energy: 29.5 ± 0.7 kcal/mol

Reactant: C=C(CN)C(=O)C(C)CCl
Product: C=CC(=O)C(C)CCl.C=N
Barrier: 108.0 ± 0.7 kcal/mol
Reaction energy: 24.2 ± 0.7 kcal/mol

Reactant: C=C(C)O/C(C)=C(\C)CC
Product: C=C=C.CCC(C)C(C)=O
Barrier: 61.4 ± 0.4 kcal/mol
Reaction energy: 21.4 ± 0.4 kcal/mol

Reactant: C=C(C)O/C(C)=C(\C)CC
Product: C=C=C(C)CC.CC(C)=O
Barrier: 61.9 ± 0.4 kcal/mol
Reaction energy: 17.8 ± 0.4 kcal/mol

Reactant: C=C(C)O/C(C)=C(\C)CC
Product: C=C1C[C@@](C)(CC)[C@H](C)O1
Barrier: 69.0 ± 2.0 kcal/mol
Reaction energy: -16.5 ± 0.4 kcal/mol

Reactant: C=C(C)O/C(C)=C(\C)CC
Product: C.C=C(C)OC(=C)C(=C)C
Barrier: 80.8 ± 2.0 kcal/mol
Reaction energy: 19.8 ± 0.4 kcal/mol

Reactant: C=C(C)O/C(C)=C(\C)CC
Product: CC[C@@]1(C)C=C(C)O[C@@H]1C
Barrier: 107.3 ± 0.4 kcal/mol
Reaction energy: -17.6 ± 0.4 kcal/mol

Reactant: C=C(C)O/C(C)=C(\C)CC
Product: C.C#CO/C(C)=C(\C)CC
Barrier: 124.0 ± 0.4 kcal/mol
Reaction energy: 48.4 ± 0.4 kcal/mol

Reactant: CC1CCON1P
Product: CC(CCO)N=P
Barrier: 45.2 ± 0.5 kcal/mol
Reaction energy: -22.6 ± 0.5 kcal/mol

Reactant: CC1CCON1P
Product: CC(CC[O-])[N+]#[PH2]
Barrier: 47.0 ± 2.1 kcal/mol
Reaction energy: 44.3 ± 2.1 kcal/mol

Reactant: CC1CCON1P
Product: CCC(C)[N+]([O-])=P
Barrier: 57.0 ± 0.5 kcal/mol
Reaction energy: -0.7 ± 0.5 kcal/mol

Reactant: CC1CCON1P
Product: C=CCCONP
Barrier: 71.9 ± 0.5 kcal/mol
Reaction energy: 16.8 ± 0.5 kcal/mol